Computed reactions, easiest found (gas phase, electronic energies; products apart)

Reactions of C=C(C)C1=C(N)OCC1C
  CC(C)=C1C(=N)OCC1C   barrier 108 ± 3 kJ/mol; reaction energy -35 ± 3 kJ/mol
  C=C(C)C(C(N)=O)=C(C)C   barrier 265 ± 3 kJ/mol; reaction energy -51 ± 3 kJ/mol
  C=C(C)[C@H]1C(=N)OC[C@@H]1C   barrier 287 ± 3 kJ/mol; reaction energy -23 ± 3 kJ/mol
  C.C=C=C1C(=N)OCC1C   barrier 343 ± 3 kJ/mol; reaction energy 117 ± 3 kJ/mol
  C=C(C)[C@]12C[C@H]1CO[C@@H]2N   barrier 377 ± 9 kJ/mol; reaction energy 54 ± 3 kJ/mol